Loss of hydrogen fluoride: 7 computed examples (gas phase, no zero-point energy; products apart; closed-shell steps only; from a machine-learned potential, ±0.03 eV)

(barrier, reaction energy; eV)
ON1CCC(CF)C1 | C=C1CCN(O)C1.F | 2.81 | 0.54
CC1=CC(F)(F)CC1 | CC1=CCC(F)=C1.F | 2.60 | 0.95
CN(CC(F)(F)F)N=O | CN(C=C(F)F)N=O.F | 3.40 | 1.40
NCCSNCCCF | C=CCNSCCN.F | 2.71 | 0.60
CC#CC(C)(F)/C=C/C | C=C=C=C(C)/C=C/C.F | 2.78 | 0.82
C[C@@](F)(CF)O[C@H]1CBCC1 | C=C(CF)OC1CBCC1.F | 2.24 | 0.87
CON/C=C/C(=O)F | CONC=C=C=O.F | 2.63 | 1.81